Loss of hydrogen sulfide: 10 computed examples (gas phase, electronic energies; products apart; closed-shell steps only; machine-learned potential)

barrier, reaction energy in kJ/mol
C#C[C@]1(Cl)N[C@@]1(O)S>>C#CC1(Cl)NC1=O.S  210 ± 2  +62 ± 2
C[Si@H](N)[C@](C)(O)S>>CC(=O)[SiH](C)N.S  175 ± 2  +60 ± 2
C[Si@H](N)[C@](C)(O)S>>C=C(O)[SiH](C)N.S  233 ± 2  +79 ± 2
CN(NCS)C(N)CCl>>C=NN(C)C(N)CCl.S  181 ± 3  +40 ± 3
NC(O)(S)/C=C/S>>NC(=O)/C=C/S.S  94 ± 2  -33 ± 2
NCC(S)C1CC1>>NCC=C1CC1.S  318 ± 9  +134 ± 2
CCNC(O)(F)S>>CCNC(=O)F.S  117 ± 2  -45 ± 2
COC(F)SCC(=N)S>>COC(F)SC=C=N.S  290 ± 3  +136 ± 3
C[C@](N)(S)[C@](N)(F)Cl>>C=C(N)C(N)(F)Cl.S  185 ± 2  +88 ± 2
CS[C@](C)(N)[C@@H](C)S>>C=CC(C)(N)SC.S  298 ± 2  +85 ± 2